Lowest calculated barriers found (gas phase, no zero-point energy; products apart)

reaction, barrier, reaction energy (kJ/mol)
CC1=NCC[C@H]2NC[C@@H]12 -> C=N.CC1=NCCC=C1 | 227 ± 9 | 58 ± 3
CC1=NCC[C@H]2NC[C@@H]12 -> C=NC1C=C(C)NCC1 | 237 ± 9 | -16 ± 3
CC1=NCC[C@H]2NC[C@@H]12 -> CC1=CCNC2CCN12 | 254 ± 9 | 22 ± 3
CC1=NCC[C@H]2NC[C@@H]12 -> C/C1=C/C/[NH+]=C\CC[N-]1 | 289 ± 9 | 195 ± 3
CC1=NCC[C@H]2NC[C@@H]12 -> C[C@]12NCC[C@@H]3[C@H]1CN32 | 434 ± 3 | 150 ± 3